Easiest reactions found, calculated (electronic energies, gas phase; reactants and products apart; closed-shell steps only)

# Cl.O=C=CCc1cccs1
1. O=C(Cl)CCc1cccs1; Ea = 15.4 ± 0.7 kcal/mol   energy change -30.0 ± 0.7 kcal/mol  (addition)
2. O=C=CCC1(Cl)CC=CS1; Ea = 34.4 ± 0.7 kcal/mol   energy change 1.7 ± 0.7 kcal/mol  (addition)
3. O=C=CC[C@H]1SC=C[C@@H]1Cl; Ea = 41.0 ± 0.7 kcal/mol   energy change 1.2 ± 0.7 kcal/mol  (addition)
4. O=CC(Cl)Cc1cccs1; Ea = 52.6 ± 2.1 kcal/mol   energy change -16.6 ± 0.7 kcal/mol  (addition)

# CC(=O)CC=C=O.S
1. CC(=O)CCC(=O)S; Ea = 33.9 ± 0.6 kcal/mol   energy change -32.3 ± 0.6 kcal/mol  (addition)
2. CC(O)(S)CC=C=O; Ea = 38.4 ± 0.6 kcal/mol   energy change -9.0 ± 0.6 kcal/mol  (addition)
3. CC(=O)C/C=C(/O)S; Ea = 39.5 ± 0.6 kcal/mol   energy change -12.5 ± 0.6 kcal/mol  (addition)
4. C[C@H]1C[C@H](S)C(=O)O1; Ea = 40.4 ± 2.1 kcal/mol   energy change -37.5 ± 0.6 kcal/mol

# CC1=C(F)C1(F)F
1. CC1(F)C(F)=C1F; Ea = 56.1 ± 0.6 kcal/mol   energy change 14.9 ± 0.5 kcal/mol  ([1,3] shift of a group)
2. CC#CC(F)(F)F; Ea = 61.1 ± 0.7 kcal/mol   energy change -26.5 ± 0.5 kcal/mol
3. C=C1C(F)=C1F.F; Ea = 64.8 ± 0.5 kcal/mol   energy change 37.9 ± 0.5 kcal/mol  (loss of hydrogen fluoride)
4. C=C=C(F)C(F)F; Ea = 65.2 ± 2.1 kcal/mol   energy change -10.4 ± 0.5 kcal/mol
5. CC(F)=C=C(F)F; Ea = 70.4 ± 2.1 kcal/mol   energy change -9.4 ± 0.5 kcal/mol

# C=C/C=C/OC.CC(=C=O)C#N
1. CO/C=C/C1CN=C=C(C)C1=O; Ea = 33.0 ± 0.8 kcal/mol   energy change 8.6 ± 0.9 kcal/mol  ([4+2] cycloaddition)
2. C/C=C\C(CC(=C=O)C#N)OC; Ea = 52.5 ± 2.2 kcal/mol   energy change -18.3 ± 0.8 kcal/mol  (addition)
3. C=CC(COC)C(=O)C(=C)C#N; Ea = 55.1 ± 2.2 kcal/mol   energy change -20.3 ± 0.8 kcal/mol  (addition)

# C=CC=C.CC(Cl)=C=O
1. C=C[C@H]1CC(=O)[C@@]1(C)Cl; Ea = 14.6 ± 0.7 kcal/mol   energy change -32.0 ± 0.6 kcal/mol  ([2+2] cycloaddition)
2. C=C[C@H]1CC(=O)[C@]1(C)Cl; Ea = 25.9 ± 2.1 kcal/mol   energy change -32.1 ± 0.6 kcal/mol  ([2+2] cycloaddition)
3. CC1(Cl)CC=CCC1=O; Ea = 27.8 ± 0.7 kcal/mol   energy change -56.8 ± 0.6 kcal/mol  ([4+2] cycloaddition)
4. C=CC(C)C(=O)C(=C)Cl; Ea = 35.5 ± 0.6 kcal/mol   energy change -31.1 ± 0.6 kcal/mol  (addition)

# [O-]C1=C=CC(F)=[NH+]1
1. OC1=C=CC(F)=N1; Ea = 50.1 ± 2.1 kcal/mol   energy change 12.6 ± 2.1 kcal/mol  ([1,3] hydrogen shift)

# ClC1=C[C@H]2S[C@@H]12.S=CO/C=N/Br
1. Cl[C@@]12S[C@@H]3O[C@H]([C@@H]1[C@H]1S[C@H]12)N3Br; Ea = 34.5 ± 2.2 kcal/mol   energy change -33.1 ± 0.8 kcal/mol
2. S=CO[C@H](NBr)[C@]1(Cl)C=C2S[C@H]21; Ea = 60.9 ± 0.8 kcal/mol   energy change 25.9 ± 0.8 kcal/mol  (addition)
3. S=COCN(Br)[C@]1(Cl)C=C2S[C@H]21; Ea = 74.7 ± 0.9 kcal/mol   energy change 30.6 ± 0.8 kcal/mol  (addition)
4. S=COCN(Br)[C@H]1C(Cl)=C2S[C@@H]21; Ea = 75.0 ± 0.8 kcal/mol   energy change 26.3 ± 0.8 kcal/mol  (addition)

# C#CC(=O)C(=O)c1ccc(F)cc1
1. O=C1C(O)=C=Cc2cc(F)ccc21; Ea = 83.7 ± 0.9 kcal/mol   energy change 4.9 ± 0.9 kcal/mol

# CCC(=C=O)CF
1. C=C(CC)C(=O)F; Ea = 44.9 ± 0.5 kcal/mol   energy change -21.6 ± 0.5 kcal/mol  ([1,3] shift of a group)
2. O=CC1(CF)CC1; Ea = 63.0 ± 2.1 kcal/mol   energy change 3.5 ± 0.5 kcal/mol
3. C/C=C(/C=O)CF; Ea = 67.6 ± 0.5 kcal/mol   energy change -3.2 ± 0.5 kcal/mol  ([1,3] hydrogen shift)
4. C[C@H]1C(=O)[C@H]1CF; Ea = 72.1 ± 0.5 kcal/mol   energy change 19.6 ± 0.5 kcal/mol
5. C=C.OC#CCF; Ea = 72.8 ± 0.5 kcal/mol   energy change 59.0 ± 0.5 kcal/mol  (loss of ethylene)
6. OC1=C(CF)CC1; Ea = 86.5 ± 0.5 kcal/mol   energy change 11.0 ± 0.5 kcal/mol
7. CCC1=C(O)C1F; Ea = 95.4 ± 0.6 kcal/mol   energy change 31.0 ± 0.5 kcal/mol

# COC1=CSSCC1C
1. CO[C@]1(C=S)SC[C@H]1C; Ea = 54.4 ± 2.1 kcal/mol   energy change 21.9 ± 0.7 kcal/mol  ([1,3] shift of a group)
2. CO/C(C=S)=C(/C)CS; Ea = 64.8 ± 2.1 kcal/mol   energy change 21.1 ± 0.7 kcal/mol
3. COC1=CS(=S)CC1C; Ea = 66.7 ± 2.1 kcal/mol   energy change 10.9 ± 0.6 kcal/mol  ([1,2] shift of a group)
4. CO[C@H](C=S)[C@H](C)C=S; Ea = 67.5 ± 0.7 kcal/mol   energy change 26.6 ± 0.6 kcal/mol
5. CO[C@H](C=S)[C@@H](C)C=S; Ea = 73.5 ± 0.7 kcal/mol   energy change 26.4 ± 0.7 kcal/mol
6. CO/C=C1/SSCC1C; Ea = 105.1 ± 0.7 kcal/mol   energy change 3.9 ± 0.6 kcal/mol

# BO.O=C=CCC1CC1
1. O=CC(BO)CC1CC1; Ea = 13.6 ± 0.7 kcal/mol   energy change -35.4 ± 0.6 kcal/mol  (addition)
2. OBO/C=C/CC1CC1; Ea = 18.5 ± 0.6 kcal/mol   energy change -55.1 ± 0.6 kcal/mol  (addition)

# C#CCC(C)=C=O.O
1. C#CCC(C)=C(O)O; Ea = 33.9 ± 0.3 kcal/mol   energy change -15.1 ± 0.3 kcal/mol  (addition)
2. C#CCC(C)C(=O)O; Ea = 41.7 ± 0.3 kcal/mol   energy change -39.8 ± 0.3 kcal/mol  (addition)
3. C=C(O)CC(C)=C=O; Ea = 51.9 ± 0.3 kcal/mol   energy change -31.6 ± 0.3 kcal/mol  (addition)
4. CC(=C=O)C/C=C/O; Ea = 56.3 ± 0.3 kcal/mol   energy change -27.9 ± 0.3 kcal/mol  (addition)